Computed reactions, easiest found (gas phase, electronic energies; products apart; closed-shell steps only)

{"reactant": "CC(=O)N/C=C\\C=C/c1ccc(N)cc1", "reactions_kcal_mol": [{"product": "CC(=O)C(/C=C\\C=N)c1ccc(N)cc1", "reaction_energy": 17.6, "barrier": 49.7, "error": 1.1, "type": "[1,5] shift of a group"}]}

{"reactant": "C=C/C=C\\Cc1ccccc1", "reactions_kcal_mol": [{"product": "C1=CCc2ccccc2CC1", "reaction_energy": -17.5, "barrier": 61.3, "error": 2.1}]}

{"reactant": "O=[N+]([O-])/C=C\\C=C\\C1CC1", "reactions_kcal_mol": [{"product": "[O-][N+]1=CC=CC(C2CC2)O1", "reaction_energy": 2.7, "barrier": 28.1, "error": 0.7, "type": "ring closure (ring of 6)"}]}

{"reactant": "Cl/C=C/C=C/Cl", "reactions_kcal_mol": [{"product": "Cl[C@H]1C=C[C@@H]1Cl", "reaction_energy": 8.5, "barrier": 36.5, "error": 0.4, "type": "ring closure (ring of 4)"}, {"product": "C#C/C=C/Cl.Cl", "reaction_energy": 31.7, "barrier": 78.7, "error": 0.4, "type": "loss of hydrogen chloride"}]}

{"reactant": "O/C=C\\C=C\\C1CO1", "reactions_kcal_mol": [{"product": "O=C/C=C\\CC1CO1", "reaction_energy": -3.7, "barrier": 28.7, "error": 0.3, "type": "[1,5] hydrogen shift"}, {"product": "O/C=C\\C=C=CCO", "reaction_energy": 1.2, "barrier": 73.4, "error": 0.3}]}

{"reactant": "O/C=C\\C=C\\c1ccc(Cl)cc1", "reactions_kcal_mol": [{"product": "O=C/C=C\\Cc1ccc(Cl)cc1", "reaction_energy": -1.2, "barrier": 26.8, "error": 0.8, "type": "[1,5] hydrogen shift"}]}

{"reactant": "F/C=C/C=C/CCl", "reactions_kcal_mol": [{"product": "F[C@H]1C=C[C@@H]1CCl", "reaction_energy": 9.4, "barrier": 39.5, "error": 0.5, "type": "ring closure (ring of 4)"}, {"product": "C=C/C=C\\C(F)Cl", "reaction_energy": 0.8, "barrier": 52.9, "error": 0.5, "type": "[1,5] shift of a group"}, {"product": "FC/C=C\\C=C/Cl", "reaction_energy": 2.0, "barrier": 74.7, "error": 0.6, "type": "[1,5] hydrogen shift"}, {"product": "C#C/C=C/CCl.F", "reaction_energy": 26.0, "barrier": 78.4, "error": 0.5, "type": "loss of hydrogen fluoride"}]}

{"reactant": "FC(F)/C=C/C=C\\Br", "reactions_kcal_mol": [{"product": "FC(F)[C@H]1C=C[C@H]1Br", "reaction_energy": 8.3, "barrier": 51.7, "error": 0.6, "type": "ring closure (ring of 4)"}, {"product": "FC(F)=C/C=C\\CBr", "reaction_energy": 2.7, "barrier": 78.8, "error": 0.6, "type": "[1,5] hydrogen shift"}, {"product": "F.FC=C=C/C=C\\Br", "reaction_energy": 35.4, "barrier": 80.2, "error": 0.6, "type": "loss of hydrogen fluoride"}, {"product": "F/C=C\\C=C/C(F)Br", "reaction_energy": 7.5, "barrier": 91.5, "error": 0.6, "type": "[1,5] shift of a group"}, {"product": "F.F/C=C/C=C=CBr", "reaction_energy": 33.0, "barrier": 92.0, "error": 0.6, "type": "loss of hydrogen fluoride"}]}

{"reactant": "CO/C=C/C=C\\CO", "reactions_kcal_mol": [{"product": "COC/C=C\\C=C\\O", "reaction_energy": 1.1, "barrier": 37.5, "error": 0.3, "type": "[1,5] hydrogen shift"}, {"product": "CO[C@H]1C=C[C@H]1CO", "reaction_energy": 10.4, "barrier": 40.9, "error": 0.3, "type": "ring closure (ring of 4)"}, {"product": "C=C/C=C\\C(O)OC", "reaction_energy": -5.3, "barrier": 52.0, "error": 0.4, "type": "[1,5] shift of a group"}, {"product": "COC1CC=CCO1", "reaction_energy": -14.5, "barrier": 56.5, "error": 0.4}, {"product": "COCC1C=CCO1", "reaction_energy": -4.8, "barrier": 67.8, "error": 0.3}, {"product": "C=CC=C=COC.O", "reaction_energy": 24.0, "barrier": 75.4, "error": 0.4, "type": "loss of water"}]}

{"reactant": "CC(=O)N/C=C\\C=C/C1CO1", "reactions_kcal_mol": [{"product": "CC(=O)/N=C/C=C\\CC1CO1", "reaction_energy": 7.0, "barrier": 36.6, "error": 0.8, "type": "[1,5] hydrogen shift"}, {"product": "CC(=O)/C=C\\C=C/NC(C)=O", "reaction_energy": -31.1, "barrier": 63.7, "error": 2.2}, {"product": "CC=O.N=CC=C=CC1CO1", "reaction_energy": 50.3, "barrier": 87.7, "error": 0.8, "type": "loss of acetaldehyde"}]}

{"reactant": "C/C=C/C=C/N(C)C", "reactions_kcal_mol": [{"product": "C[C@H]1C=C[C@@H]1N(C)C", "reaction_energy": 16.7, "barrier": 40.2, "error": 0.6, "type": "ring closure (ring of 4)"}]}

{"reactant": "C#C/C=C/C=C/[SiH3]", "reactions_kcal_mol": [{"product": "C#C[C@H]1C=C[C@@H]1[SiH3]", "reaction_energy": 16.2, "barrier": 45.4, "error": 0.5, "type": "ring closure (ring of 4)"}, {"product": "C=C=CC1C=C1[SiH3]", "reaction_energy": 30.9, "barrier": 95.1, "error": 0.5}]}